Computed reactions and their energies (gas phase, no zero-point energy; reactants and products apart; closed-shell steps only; from a machine-learned potential)

C[C:2](O)=[O:3].OCN=C=[NH:1]>>C[C:2](O)([N:1]=C=NCO)[OH:3]
broken N1-H4; formed N1-C2, H4-O3
energy change 17 ± 3 kJ/mol

C[C:2](=O)[OH:3].N=C=NC[OH:1]>>C[C:2](=O)[O:1]CN=C=N.[OH2:3]
broken O1-H4, C2-O3; formed O1-C2, H4-O3
energy change -8 ± 3 kJ/mol

CN=[C:1]=[NH:2].[NH3:3]>>CN=[C:1]([NH2:2])[NH2:3]
broken N3-H4; formed C1-N3, N2-H4
energy change -96 ± 1 kJ/mol

FC(F)(F)C[N:1]=C=[NH:2].N>>FC(F)(F)C[NH:1]C#[N:2].N
broken N2-H3; formed N1-H3
energy change -12 ± 3 kJ/mol

COCCN=[C:1]=[NH:2].[NH3:3]>>COCCN=[C:1]([NH2:2])[NH2:3]
broken N3-H4; formed C1-N3, N2-H4
energy change -96 ± 2 kJ/mol

COC[CH2:1][N:2]=C=[NH:3].[NH3:4]>>C(#[N:2])[NH2:3].COC[CH2:1][NH2:4]
broken C1-N2, N4-H5; formed C1-N4, N3-H5
energy change -2 ± 2 kJ/mol

N=C=NCC[CH:1]=[CH2:2].[NH3:3]>>N=C=NCC[CH:1]([CH3:2])[NH2:3]
broken N3-H4; formed C1-N3, C2-H4
energy change -68 ± 2 kJ/mol

C=CC[N:1]=C=[NH:2].Nc1cc[cH:4][cH:3]c1>>C=CC[N:1](C#[N:2])[CH:3]1C=C(N)C=C[CH2:4]1
broken N2-H5; formed N1-C3, H5-C4
energy change 40 ± 4 kJ/mol

C=C[CH2:1]N=[C:2]=N.N[c:3]1cccc[cH:4]1>>C=C/[CH:1]=N/[C:2](=N)[C@H:4]1C=CC=C[C@@H:3]1N
broken C1-H5; formed C2-C4, H5-C3
energy change 48 ± 4 kJ/mol

N=C=N[CH2:1]C=[CH2:2].Nc1cc[cH:4][cH:3]c1>>N=C=N/[CH:1]=C/[CH2:2][CH:4]1C=CC(N)=C[CH2:3]1
broken C1-H5; formed C2-C4, H5-C3
energy change 29 ± 4 kJ/mol

C=CCN=[C:1]=[NH:2].N[c:3]1cc[cH:4]cc1>>C=CC/N=[C:1]1/[NH:2][C@H:4]2C=C[C@:3]1(N)C=C2
formed C1-C3, N2-C4
energy change 96 ± 4 kJ/mol

CO[CH2:1]N=[C:2]=N.Nc1ccc[cH:3][cH:4]1>>CO/[CH:1]=N\[C:2](=N)[CH:4]1C(N)=CC=C[CH2:3]1
broken C1-H5; formed C2-C4, H5-C3
energy change 10 ± 4 kJ/mol

COC[N:1]=C=[NH:2].Nc1ccc[cH:3][cH:4]1>>COC[N:1](C#[N:2])[CH:4]1C(N)=CC=C[CH2:3]1
broken N2-H5; formed N1-C4, H5-C3
energy change 37 ± 4 kJ/mol

COCN=C=[NH:1].N[c:2]1cccc[cH:3]1>>COCN=C=[N:1][C:2]1(N)C=CC=C[CH2:3]1
broken N1-H4; formed N1-C2, H4-C3
energy change 73 ± 4 kJ/mol

CO[CH2:1]N=[C:2]=N.Nc1cc[cH:4][cH:3]c1>>CO/[CH:1]=N\[C:2](=N)[CH:3]1C=C(N)C=C[CH2:4]1
broken C1-H5; formed C2-C3, H5-C4
energy change 17 ± 4 kJ/mol

CO[CH2:1]N=[C:2]=N.Nc1ccc[cH:3][cH:4]1>>CO/[CH:1]=N/[C:2](=N)[CH:3]1C=CC=C(N)[CH2:4]1
broken C1-H5; formed C2-C3, H5-C4
energy change -16 ± 4 kJ/mol

N=[C:2]=[N:1]CC(=O)O.Nc1c[cH:3]cc[cH:4]1>>N=[C:2]1[N:1](CC(=O)O)[C@@H:3]2C=C[C@H:4]1C(N)=C2
formed N1-C3, C2-C4
energy change 43 ± 4 kJ/mol

N=C=NCC[c:1]1cc[cH:2]cc1.[BH3:3]>>N=C=NCC[C@H:1]1C=C[C@H:2]([BH2:3])C=C1
broken B3-H4; formed C1-H4, C2-B3
energy change 18 ± 4 kJ/mol

N=C=NCC[c:1]1cc[cH:2]cc1.[BH3:3]>>N=C=NCC[C:1]1([BH2:3])C=C[CH2:2]C=C1
broken B3-H4; formed C1-B3, C2-H4
energy change 16 ± 4 kJ/mol

N=C=NC[c:1]1cc[cH:2]cc1.[BH3:3]>>N=C=NC[C:1]1([BH2:3])C=C[CH2:2]C=C1
broken B3-H4; formed C1-B3, C2-H4
energy change -1 ± 3 kJ/mol

N=C=NCc1c[cH:2]c(Cl)c[cH:1]1.[BH3:3]>>N=C=NCC1=C[CH:2]([BH2:3])C(Cl)=C[CH2:1]1
broken B3-H4; formed C1-H4, C2-B3
energy change -14 ± 4 kJ/mol

N=C=NCc1c[cH:1]c(Cl)c[cH:2]1.[BH3:3]>>N=C=NCC1=C[CH2:1]C(Cl)=C[CH:2]1[BH2:3]
broken B3-H4; formed C1-H4, C2-B3
energy change -13 ± 4 kJ/mol

C1=C[CH:4]=[CH:3]C1.N=[C:2]=N[CH2:1]C1CC1>>N=[C:2](/N=[CH:1]/C1CC1)[CH:4]1C=CC[CH2:3]1
broken C1-H5; formed C2-C4, H5-C3
energy change -93 ± 4 kJ/mol